Calculated start, saddle point and product (electronic energies, gas phase; ±6 kJ/mol)

O=C(O)C(CS)c1ccccc1 → O=C(O)[C@@H]1CS[C@]12C=CC=CC2

Reactant (Å):
C 2.1 0.7 0.4
C 0.8 1.0 -0.3
C 1.0 1.1 -1.8
O 1.9 0.5 -2.4
O 0.1 1.9 -2.4
S 2.0 0.8 2.2
C -0.3 0.1 0.0
C -1.4 0.4 0.8
C -2.4 -0.5 1.1
C -2.3 -1.8 0.7
C -1.2 -2.2 -0.1
C -0.2 -1.3 -0.4
H 2.9 1.3 0.1
H 2.4 -0.3 0.1
H 0.5 2.0 0.1
H 0.3 1.8 -3.3
H 1.1 -0.1 2.4
H -1.5 1.5 1.2
H -3.2 -0.2 1.7
H -3.1 -2.5 0.9
H -1.1 -3.2 -0.5
H 0.6 -1.6 -1.0

Transition state (Å), 268 kJ/mol above it:
C 2.3 0.5 0.4
C 1.0 1.0 -0.3
C 1.2 1.0 -1.8
O 1.9 0.2 -2.4
O 0.4 2.0 -2.4
S 2.0 0.1 2.1
C -0.2 0.0 0.1
C -1.2 0.5 1.0
C -2.2 -0.5 1.4
C -2.2 -1.7 0.9
C -1.3 -2.1 -0.1
C -0.2 -1.3 -0.5
H 3.1 1.2 0.3
H 2.6 -0.4 -0.1
H 0.7 2.0 0.1
H 0.6 1.9 -3.3
H -0.6 0.9 1.9
H -1.6 1.4 0.6
H -3.0 -0.2 2.1
H -3.0 -2.4 1.2
H -1.3 -3.1 -0.5
H 0.5 -1.6 -1.2

Product (Å), at 127 kJ/mol:
C 2.4 0.4 0.3
C 1.1 1.0 -0.3
C 1.0 0.9 -1.8
O 1.8 0.4 -2.6
O -0.1 1.6 -2.2
S 1.5 -0.4 1.7
C 0.1 -0.0 0.4
C -1.1 0.7 1.0
C -2.1 -0.3 1.5
C -2.1 -1.6 1.1
C -1.3 -2.0 -0.0
C -0.2 -1.3 -0.3
H 3.2 1.1 0.6
H 2.9 -0.4 -0.3
H 1.0 2.0 0.0
H -0.1 1.5 -3.2
H -0.8 1.4 1.7
H -1.6 1.2 0.1
H -2.7 0.0 2.3
H -2.9 -2.2 1.4
H -1.5 -2.9 -0.5
H 0.5 -1.6 -1.1

Bond lengths, start to saddle to product (Å; atoms in order): S6–H17 1.34, 2.71, 2.91; S6–C7 3.29, 2.99, 1.87; C8–H17 2.97, 1.11, 1.09